Computed reactions, easiest found (gas phase, electronic energies; reactants and products apart; ±0.8 kcal/mol)

product, barrier, reaction energy (kcal/mol)

C/C(C=O)=C\N.ClC1=CNCN1
CC(C=N)C=O.ClC1=CNCN1	33.4	+9.6